Hydrogen shift, calculated (gas phase, electronic energies; closed-shell steps only)

(reaction energy; kJ/mol)
O[C@@H]1B[C@@H]([SiH3])CO1>>O[C@@H]1[BH2-][C@@H]([SiH3])C=[O+]1  +58 ± 2
CSSC1=CS[SiH](C)OC1=O>>CSSC1=C([O-])O[Si](C)=[S+]C1  +201 ± 9
Nc1ccc(C(F)Cl)cc1>>N=C1C=CC(C(F)Cl)=CC1  +113 ± 3
Nc1ccc(C(F)Cl)cc1>>NC1=CC/C(=C(/F)Cl)C=C1  +132 ± 3
Br[C@]12CN[C@H](C1)C2>>Br[C@@]12[CH-][C@@H](C1)[NH2+]C2  +286 ± 2
C=C1CC(C)(CC)CN1>>C=C1[CH-]C(C)(CC)C[NH2+]1  +230 ± 3